Calculated reaction energies (gas phase, electronic energies; products apart; closed-shell steps only; machine-learned potential, ±0.8 kcal/mol)

Reactions of Cc1ccc(N2CC2)cc1

| product | reaction energy (kcal/mol) | kind |
|---|---|---|
| C=CNc1ccc(C)cc1 | -15.7 |  |
| CC12C=CC(=NCC1)C=C2 | 45.9 | [1,5] shift of a group |

* * *

Reactions of FN1CC1c1cccs1

| product | reaction energy (kcal/mol) | kind |
|---|---|---|
| F.[CH]/N=C\c1cccs1 | -15.0 | loss of hydrogen fluoride |
| C=NC(F)c1cccs1 | -52.7 |  |
| C1=NC1c1cccs1.F | -22.7 | loss of hydrogen fluoride |
| F.c1csc(C2=NC2)c1 | -28.0 | loss of hydrogen fluoride |
| F/N=C\C=C1/CC=CS1 | -6.9 |  |

* * *

Reactions of Cc1ccc(C2CN2F)cc1

| product | reaction energy (kcal/mol) | kind |
|---|---|---|
| C=NC(F)c1ccc(C)cc1 | -52.2 |  |
| Cc1ccc(/C=C/NF)cc1 | -9.5 |  |
| Cc1ccc(C2C=N2)cc1.F | -22.0 | loss of hydrogen fluoride |
| C/C(=N/F)c1ccc(C)cc1 | -23.8 |  |
| CC12C=CC(=CCN1F)C=C2 | 57.5 | [1,5] shift of a group |

* * *

Reactions of CC(=O)CN1CC1CN

| product | reaction energy (kcal/mol) | kind |
|---|---|---|
| CC(=O)C/N=C(/C)CN | -17.3 |  |
| C/C(O)=C\N1CC1CN | 11.7 | [1,3] hydrogen shift |
| C=C(C)O.NCC1C=N1 | 36.1 |  |
| C=C(O)CN1CC1CN | 9.3 | [1,3] hydrogen shift |
| C=NCC(C)=O.[CH-]1C[NH2+]1 | 78.3 |  |

* * *

Reactions of CC(C)C1CN1c1cccs1

| product | reaction energy (kcal/mol) | kind |
|---|---|---|
| C=C(/N=C1\CC=CS1)C(C)C | -4.1 |  |
| CC(C)/C=C/N=C1\CC=CS1 | -4.0 |  |
| CC(C)=CC/N=C1/CC=CS1 | -3.5 |  |
| C/C(=N/c1cccs1)C(C)C | -18.8 |  |
| CC(C)C1CN1C=C=CC=S | 45.2 |  |

* * *

Reactions of OCN1CC1c1ccccc1

| product | reaction energy (kcal/mol) | kind |
|---|---|---|
| C=O.c1ccc(C2CN2)cc1 | 19.0 | loss of formaldehyde |
| O/C=N/CCc1ccccc1 | -25.5 |  |

* * *

Reactions of C#CC1CN1c1ccc(N)cc1

| product | reaction energy (kcal/mol) | kind |
|---|---|---|
| NC1=CC2C=C=CCN=C2C=C1 | 13.1 | [3,3] sigmatropic shift |
| NC1=C[C@@H]2C3=C[C@H]1C=C2N1C[C@@H]31 | 59.6 |  |
| C#CC1CN1C1=CCC(=N)C=C1 | 26.1 | [1,3] hydrogen shift |
| C=C1[C@@H]2[C@@H]1N2c1ccc(N)cc1 | 18.8 |  |

* * *

Reactions of FC(F)(F)ON1CC1c1ccncc1

| product | reaction energy (kcal/mol) | kind |
|---|---|---|
| C/C(=N/OC(F)(F)F)c1ccncc1 | -22.9 |  |
| OC(F)(F)F.c1cc(C2=NC2)ccn1 | -14.2 |  |
| C1=NC1c1ccncc1.OC(F)(F)F | -11.4 |  |
| FC(F)(F)O/N=C/C=C1/C=CN=CC1 | 4.3 |  |